Lowest calculated barriers found (electronic energies, gas phase; reactants and products apart; closed-shell steps only)

product, barrier, reaction energy (kJ/mol)

Reactions of C/C=C/CBr.CCCCCS
CCCCCSC(C)CCBr	221 ± 3	-90 ± 3  (addition)

Reactions of CC1=CC=CC1.FC1C=CS1
C[C@@]12C=C[C@@H](C1)[C@@H]1[C@H](F)S[C@@H]12	48 ± 3	-144 ± 3  ([4+2] cycloaddition)
CC1=C[C@@H]([C@H]2C[C@@H](F)S2)C=C1	103 ± 3	-137 ± 3  (addition)
CC1=C[C@@H]([C@H]2C=C(F)S2)CC1	154 ± 3	-108 ± 3  (addition)

Reactions of C/N=C(\Cl)OC.N#COC(S)S
C/N=C(/OC)SC(S)OC#N.Cl	156 ± 4	-14 ± 4
C=NC(Cl)(OC)C(=N)OC(S)S	164 ± 4	-58 ± 4  (addition)
C/N=C(\N=C(/Cl)OC(S)S)OC	172 ± 4	-100 ± 4
C=NC(Cl)(/N=C/OC(S)S)OC	177 ± 4	-50 ± 4  (addition)
C/N=C(Cl)/N=C(\OC)OC(S)S	254 ± 4	-112 ± 4

Reactions of CC(S)C(=C=S)COC=O
C=C(C(=S)OC=O)C(C)S	133 ± 3	-13 ± 3  ([3,3] sigmatropic shift)
C[C@@H]([S-])[C@@H](C#[S+])COC=O	200 ± 3	176 ± 9  ([1,3] hydrogen shift)
CC=S.O=COCC#CS	207 ± 3	165 ± 3
C[C@@H]1SC(=S)[C@@H]1COC=O	223 ± 3	-65 ± 3
C=C(C=S)C(C)S.O=C=O	229 ± 3	-96 ± 3  (loss of carbon dioxide)
C/C(S)=C1/COC(O)C1=S	279 ± 3	-12 ± 3

Reactions of C=C(N)C(C=S)[SiH2]C
C=C1N[C@@H](S)[C@@H]1[SiH2]C	186 ± 2	45 ± 2
C/C(N)=C\C=S.C=[SiH2]	204 ± 2	184 ± 2
C[SiH2]C1=C(N)CSC1	216 ± 2	-77 ± 2
C=C(N)/C(=C/S)[SiH2]C	223 ± 2	0 ± 2  ([1,3] hydrogen shift)
C[SiH2]C(C=S)C(C)=N	262 ± 2	-16 ± 2  ([1,3] hydrogen shift)
C#CN.C[SiH2]/C=C\S	272 ± 2	195 ± 2

Reactions of C=C(Cl)/C(C)=N/C(C)C
C/C(Cl)=C(/C)N1CC1C	305 ± 3	58 ± 3
CC(C)/N=C1\CC1(C)Cl	314 ± 9	80 ± 3
C.C=C(Cl)C(=C)/N=C/C	315 ± 3	73 ± 3  (loss of methane)
C.C=C/N=C(\C)C(=C)Cl	326 ± 9	86 ± 3  (loss of methane)
C=C=C(C)N=C(C)C.Cl	330 ± 3	110 ± 3  (loss of hydrogen chloride)
C#C/C(C)=N/C(C)C.Cl	330 ± 3	133 ± 3  (loss of hydrogen chloride)